O=C(O)CC1CCC1 with 10 partners: lowest calculated barriers found (electronic energies, gas phase; reactants and products apart; closed-shell steps only; machine-learned potential, ±3 kJ/mol)

barrier and reaction energy in kJ/mol
hydrogen sulfide → OC(O)(S)CC1CCC1   173   +31
methylamine → CNC(=O)CC1CCC1.O   154   -22
vinyl alcohol → CC(O)OC(=O)CC1CCC1   119   -98
hydroxyborane → OBOC(O)CC1CCC1   72   -149
hydroxylamine → ONC(O)(O)CC1CCC1   152   +1
isoprene → C=C(C)C(C)OC(=O)CC1CCC1   148   -56
2-methoxybutadiene → C=CC(C)(OC)OC(=O)CC1CCC1   113   -44
1-methoxybutadiene → C=CC(COC)O/C(O)=C\C1CCC1   239   +90
silane → OC(CC1CCC1)O[SiH3]   176   -93
hydrogen cyanide → N=COC(=O)CC1CCC1   96   -9